Computed reactions and barriers (electronic energies, gas phase; relative to separate molecules)

CC(=C(C#[C:2]Cl)[SiH](C)Br)[CH3:1] → CC(C(=C=[CH:2]Cl)[SiH](C)Br)=[CH2:1] ([1,5] hydrogen shift): broken C1–H3; formed C2–H3; reaction energy -20 ± 3 kJ/mol, barrier 207 ± 3 kJ/mol

---

C[C:1]1([CH3:2])C[CH:3]1C(O)=[O:4] → C[C:1](C[CH:3]=C(O)[OH:4])=[CH2:2] (rearrangement): broken C1–C3, C2–H5; formed O4–H5; reaction energy 88 ± 1 kJ/mol, barrier 189 ± 1 kJ/mol

C[C:1]1(C)C[CH:2]1C(=[O:3])[OH:4] → C[CH:1](C)C[CH:2]1C(=[O:4])[O:3]1 (rearrangement): broken C1–C2, O4–H5; formed C1–H5, C2–O3; reaction energy 104 ± 1 kJ/mol, barrier 269 ± 2 kJ/mol

CC1(C)[CH2:1][CH:2]1[C:3](=O)[OH:4] → CC(C)([CH2:1][OH:4])[CH:2]=[C:3]=O (rearrangement): broken C1–C2, C3–O4; formed C1–O4; reaction energy 95 ± 1 kJ/mol, barrier 319 ± 1 kJ/mol

CC1(C)C[CH:1]1C(O)=[O:2] → CC1(C)C[C:1]1=C(O)[OH:2] ([1,3] hydrogen shift): broken C1–H3; formed O2–H3; reaction energy 163 ± 1 kJ/mol, barrier 329 ± 1 kJ/mol

---

FC(F)(Cl)[CH:2]=[O:1].F[C:3]#C[CH:4]1CO1 → FC(F)(Cl)[CH:2]([OH:1])[C:3](F)=C=[C:4]1CO1 (addition): broken C4–H5; formed O1–H5, C2–C3; reaction energy -123 ± 4 kJ/mol, barrier 113 ± 4 kJ/mol

FC(F)(Cl)[CH:2]=[O:1].F[C:3]#C[CH:4]1CO1 → FC(F)(Cl)[CH2:2][O:1][C:3](F)=C=[C:4]1CO1 (addition): broken C4–H5; formed O1–C3, C2–H5; reaction energy -100 ± 4 kJ/mol, barrier 137 ± 4 kJ/mol